Reactions found by calculation (gas phase, no zero-point energy; relative to separate molecules; products apart, ions in contact)

reactant: C=[C:2]=[CH:1]C(F)(F)F.CC(C=[CH2:4])=[CH2:3]
product: C=[C:2]1[CH:1](C(F)(F)F)[CH2:4]C=C(C)[CH2:3]1
bonds: formed C1–C4, C2–C3
barrier: 95 ± 4 kJ/mol
reaction energy: -244 ± 4 kJ/mol

reactant: CC(C=[CH2:4])=[CH2:3].FC(F)(F)C=[C:1]=[CH2:2]
product: CC1=C[CH2:4][CH2:2]/[C:1](=C/C(F)(F)F)[CH2:3]1
bonds: formed C1–C3, C2–C4
barrier: 116 ± 4 kJ/mol
reaction energy: -240 ± 4 kJ/mol

reactant: C=C[C:4](C)=[CH2:3].FC(F)(F)[CH:1]=C=[CH2:2]
product: C=C[C:4](C)([CH:1](C#[CH:2])C(F)(F)F)[CH3:3]
bonds: broken C2–H5; formed C1–C4, H5–C3
barrier: 166 ± 4 kJ/mol
reaction energy: -72 ± 4 kJ/mol

reactant: C=C[C:4](C)=[CH2:3].FC(F)(F)[CH:1]=C=[CH2:2]
product: C=C[C:4](C)([CH2:2]C#[C:1]C(F)(F)F)[CH3:3]
bonds: broken C1–H5; formed C2–C4, H5–C3
barrier: 167 ± 4 kJ/mol
reaction energy: -71 ± 4 kJ/mol

---

reactant: C=[C:2]=[CH:1]B(O)O.CC(C=[CH2:4])=[CH2:3]
product: C=[C:2]1[CH:1](B(O)O)[CH2:3]C(C)=C[CH2:4]1
bonds: formed C1–C3, C2–C4
barrier: 92 ± 3 kJ/mol
reaction energy: -209 ± 3 kJ/mol

reactant: C=[C:2]=[CH:1]B(O)O.CC(C=[CH2:4])=[CH2:3]
product: C=[C:2]1[CH:1](B(O)O)[CH2:4]C=C(C)[CH2:3]1
bonds: formed C1–C4, C2–C3
barrier: 100 ± 3 kJ/mol
reaction energy: -200 ± 3 kJ/mol

reactant: C=C=CB(O)[OH:1].C=C[C:3](C)=[CH2:2]
product: C=C=CB(O)[O:1][C:3](C)(C=C)[CH3:2]
bonds: broken O1–H4; formed O1–C3, H4–C2
barrier: 225 ± 3 kJ/mol
reaction energy: -40 ± 3 kJ/mol

reactant: C=C=CB(O)[OH:1].CC(C=[CH2:3])=[CH2:2]
product: C=C=CB(O)[O:1][CH2:2]/C(C)=C/[CH3:3]
bonds: broken O1–H4; formed O1–C2, H4–C3
barrier: 282 ± 3 kJ/mol
reaction energy: -40 ± 3 kJ/mol

---

reactant: CC(C=[CH2:4])=[CH2:3].COCC=[C:1]=[CH2:2]
product: COC/C=[C:1]1\[CH2:2][CH2:4]C=C(C)[CH2:3]1
bonds: formed C1–C3, C2–C4
barrier: 105 ± 2 kJ/mol
reaction energy: -231 ± 2 kJ/mol

reactant: C=[C:2]=[CH:1]COC.CC(C=[CH2:4])=[CH2:3]
product: C=[C:2]1[CH:1](COC)[CH2:3]C(C)=C[CH2:4]1
bonds: formed C1–C3, C2–C4
barrier: 107 ± 2 kJ/mol
reaction energy: -236 ± 2 kJ/mol

reactant: C=C(C)[CH:3]=[CH2:4].COC[CH:1]=C=[CH2:2]
product: C=C(C)[CH:3]([CH2:2]C#[C:1]COC)[CH3:4]
bonds: broken C1–H5; formed C2–C3, H5–C4
barrier: 152 ± 2 kJ/mol
reaction energy: -90 ± 2 kJ/mol

reactant: C=[C:2]=[CH:1]COC.C=[CH:4]C(C)=[CH2:3]
product: C=[CH:2][CH:1](COC)[CH2:3]C(C)=[C:4]=C
bonds: broken C4–H5; formed C1–C3, C2–H5
barrier: 195 ± 2 kJ/mol
reaction energy: -88 ± 2 kJ/mol

---

reactant: C[SH:3].FC(F)(F)OC=[C:1]=[CH2:2]
product: C[S:3][CH2:2]/[CH:1]=C\OC(F)(F)F
bonds: broken S3–H4; formed C1–H4, C2–S3
barrier: 158 ± 9 kJ/mol
reaction energy: -162 ± 3 kJ/mol

reactant: C[SH:3].FC(F)(F)O[CH:1]=C=[CH2:2]
product: C[SH:3].FC(F)(F)O[C:1]#C[CH3:2]
bonds: broken C1–H4, S3–H5; formed C2–H5, H4–S3
barrier: 192 ± 9 kJ/mol
reaction energy: 29 ± 3 kJ/mol

reactant: C[SH:3].FC(F)(F)OC=[C:1]=[CH2:2]
product: C[S:3]/[C:1](=C/OC(F)(F)F)[CH3:2]
bonds: broken S3–H4; formed C1–S3, C2–H4
barrier: 198 ± 3 kJ/mol
reaction energy: -175 ± 3 kJ/mol

reactant: C=[C:2]=[CH:1]OC(F)(F)F.C[SH:3]
product: C=[C:2]([CH2:1]OC(F)(F)F)[S:3]C
bonds: broken S3–H4; formed C1–H4, C2–S3
barrier: 213 ± 3 kJ/mol
reaction energy: -170 ± 3 kJ/mol

reactant: C=C=[CH:1][O:2]C(F)(F)F.C[SH:3]
product: C=C=[CH:1][S:3]C.FC(F)(F)[OH:2]
bonds: broken C1–O2, S3–H4; formed C1–S3, O2–H4
barrier: 226 ± 3 kJ/mol
reaction energy: -64 ± 3 kJ/mol

---

reactant: C=[C:1]=C[OH:2].C[SH:3]
product: C=[CH:1]C=[O:2].C[SH:3]
bonds: broken O2–H4, S3–H5; formed C1–H5, H4–S3
barrier: 82 ± 2 kJ/mol
reaction energy: -103 ± 2 kJ/mol

reactant: C=[C:1]=CO.C[SH:2]
product: C=[CH:1]C=[OH+].C[S-:2]
bonds: broken S2–H3; formed C1–H3
barrier: 110 ± 9 kJ/mol
reaction energy: 87 ± 9 kJ/mol

reactant: C[SH:3].OC=[C:1]=[CH2:2]
product: C[S:3]/[C:1](=C\O)[CH3:2]
bonds: broken S3–H4; formed C1–S3, C2–H4
barrier: 170 ± 2 kJ/mol
reaction energy: -185 ± 2 kJ/mol

---

reactant: C=[C:1]=CC=[O:2].C[SH:3]
product: C=[C:1](/C=C\[OH:2])[S:3]C
bonds: broken S3–H4; formed C1–S3, O2–H4
barrier: 65 ± 2 kJ/mol
reaction energy: -128 ± 2 kJ/mol

reactant: C=[C:1]=CC=[O:2].S[CH3:3]
product: C=[C:1](/C=C\[OH:2])[CH2:3]S
bonds: broken C3–H4; formed C1–C3, O2–H4
barrier: 193 ± 2 kJ/mol
reaction energy: -119 ± 2 kJ/mol

reactant: C[SH:3].O=CC=[C:1]=[CH2:2]
product: C[S:3]/[C:1](=C/C=O)[CH3:2]
bonds: broken S3–H4; formed C1–S3, C2–H4
barrier: 201 ± 2 kJ/mol
reaction energy: -163 ± 2 kJ/mol